Loss of hydrogen chloride, calculated reaction energy and barrier (electronic energies, gas phase; products apart; closed-shell steps only; ±0.6 kcal/mol)

(reaction energy, barrier; kcal/mol)
C=CC(CCl)OC=N → C=CC(=C)OC=N.Cl: +16.0, 64.3
C=C(O)C1(C(C)(C)Cl)CC1 → C=C(C)C1(C(=C)O)CC1.Cl: +19.5, 36.0
C=C(N)C(CCl)OC → C=C(N)C(=C)OC.Cl: +13.4, 63.0
CC[C@@H](C)[C@@](C)(Cl)C(=O)Cl → C=C(C(=O)Cl)C(C)CC.Cl: +15.0, 56.3
O=C(Cl)C1BO1 → Cl.O=C=C1BO1: +42.1, 53.2
C=C=C1OCOC(C)(Cl)C1=O → C=C=C1OCOC(=C)C1=O.Cl: +18.9, 46.7
C#CN(O)/C(=N\O)C(C)(C)Cl → C#CN(O)/C(=N\O)C(=C)C.Cl: +16.2, 53.4
C=CC(Cl)OC=N → C=C=COC=N.Cl: +32.6, 60.0